Partners for C=C(C)C1CS1: lowest computed barriers found (gas phase, electronic energies; relative to the pair in contact; products in contact; ±0.6 kcal/mol)

| partner | products | barrier (kcal/mol) | reaction energy (kcal/mol) |
|---|---|---|---|
| azide ion | C=C(C)C(C[S-])N=[N+]=[N-] | 14 | 0 |
| cyanomethanide | C=C(C)C([S-])CCC#N | 6 | -45 |
| chloride | C/C(=C/C[S-])CCl | 24 | 13 |
| methoxide | CO.[CH2-]/C(C)=C1\CS1 | 3 | 0 |
| methanethiolate | C=C(C)C([S-])CSC | 7 | -17 |
| bromide | C=CC(=C)C.[S-]Br | 32 | 29 |